Isomers, calculated energies in eV (electronic energies, gas phase; best shapes found; from a machine-learned potential, ±0.04 eV)

O/[NH+]=C/CCc1ccccc1 < [OH2+]/N=C/CCc1ccccc1 < [OH2+]N1[C@@H]2C=C[C@H]3C=C2CC[C@H]31
0.00, 1.07, 3.98